Computed reactions, easiest found (electronic energies, gas phase; products apart; from a machine-learned potential, ±0.5 kcal/mol)

C=C(O)CCSN

| product | reaction energy (kcal/mol) | barrier (kcal/mol) |
|---|---|---|
| C=CC(=C)O.[NH3+][S-] | 38 | 46 |
| CC1(O)CCSN1 | -15 | 56 |
| CC(=O)CCSN | -11 | 59 |
| C#CCCSN.O | 30 | 85 |
| C=C=O.CCSN | 17 | 92 |